Retro-[2+2] cycloaddition, calculated (electronic energies, gas phase; products apart; closed-shell steps only; from a machine-learned potential)

barrier, reaction energy in kcal/mol
CN1C(=O)OC1S → C/N=C\S.O=C=O: 26.2 ± 0.5, -13.4 ± 0.5
CN1C(=O)OC1S → C/N=C/S.O=C=O: 34.3 ± 0.5, -13.2 ± 0.5
COB1[C@@H](C)N2O[C@H](C)[C@H]12 → CC=O.COB1C=NC1C: 35.9 ± 2.1, -26.5 ± 0.7
CN[C@@H]1CON1[C@H](C)Cl → C=O.CN/C=N/C(C)Cl: 38.0 ± 2.1, -35.6 ± 0.6
CC1(C)NC(=S)C1N → CC(C)=CN.N=C=S: 43.7 ± 0.6, 11.6 ± 0.6
CC1(Br)CC(=N)O1 → C=C(C)Br.N=C=O: 51.3 ± 0.5, -1.7 ± 0.5
C[C@@H]1SC[C@H]1CC(=O)Br → C/C=C/CC(=O)Br.C=S: 58.0 ± 2.1, 31.0 ± 0.7
N#CC1(NO)CCS1 → C=C.N#CC(=S)NO: 63.1 ± 0.6, 16.9 ± 0.6
CC1(CF)COC1 → C=C(C)CF.C=O: 66.9 ± 2.1, 9.5 ± 0.5
CC[C@@H]1[C@H](C)NC12CC2 → C/C=C\CC.N=C1CC1: 71.7 ± 2.1, 23.4 ± 0.6